Computed reactant, transition state and product (gas phase, no zero-point energy; ±0.8 kcal/mol)

C=CC(CC(=O)O)S/C=C/C(F)(F)F → O=C(O)C/C=C/CC(C=S)C(F)(F)F ([3,3] sigmatropic shift)

Reactant (Å):
C -0.373 -2.114 0.652
C 0.673 -1.308 0.471
C 0.633 0.157 0.754
S 0.899 1.141 -0.765
C -0.472 0.620 -1.702
C -0.997 1.347 -2.688
C 1.739 0.580 1.723
C 1.600 -0.108 3.055
O 2.446 -0.769 3.591
O 0.386 0.114 3.602
C -2.130 0.850 -3.515
F -3.210 1.635 -3.379
F -1.821 0.849 -4.820
F -2.503 -0.392 -3.193
H -1.317 -1.730 1.017
H -0.307 -3.173 0.451
H 1.616 -1.700 0.106
H -0.336 0.434 1.164
H -0.860 -0.364 -1.472
H -0.646 2.338 -2.942
H 1.687 1.658 1.887
H 2.720 0.333 1.322
H 0.376 -0.360 4.443

Transition state (Å), 30.9 kcal/mol above it:
C -1.385 -0.571 -0.111
C -0.126 -0.605 0.477
C 0.463 0.534 1.002
S 0.998 1.705 -1.003
C 0.259 0.671 -2.080
C -1.103 0.416 -2.006
C 1.826 0.465 1.643
C 1.718 -0.159 3.012
O 2.036 -1.284 3.289
O 1.186 0.696 3.910
C -1.714 -0.546 -2.977
F -2.972 -0.855 -2.640
F -1.759 -0.042 -4.218
F -1.026 -1.693 -3.049
H -2.082 0.191 0.208
H -1.825 -1.485 -0.483
H 0.512 -1.461 0.285
H -0.184 1.340 1.323
H 0.876 -0.008 -2.660
H -1.766 1.210 -1.692
H 2.250 1.464 1.736
H 2.491 -0.155 1.048
H 1.125 0.212 4.743

Product (Å), at -1.2 kcal/mol:
C -1.377 0.272 -0.487
C -0.228 -0.452 0.150
C 0.459 0.041 1.180
S 0.204 3.190 -1.869
C 0.153 1.583 -1.978
C -1.117 0.780 -1.923
C 1.610 -0.677 1.819
C 1.332 -1.041 3.254
O 1.372 -2.150 3.715
O 1.028 0.048 3.994
C -1.084 -0.342 -2.940
F -2.218 -1.049 -2.920
F -0.935 0.139 -4.179
F -0.077 -1.201 -2.731
H -1.622 1.149 0.110
H -2.262 -0.366 -0.514
H 0.048 -1.417 -0.257
H 0.189 1.004 1.598
H 1.074 1.008 -2.045
H -1.950 1.421 -2.213
H 2.493 -0.032 1.816
H 1.845 -1.594 1.287
H 0.863 -0.270 4.890

Changing bonds at start, saddle and product (Å; atoms numbered as listed): C3–S4 1.83, 2.38, 4.39; C1–C6 4.85, 2.16, 1.55


C[C@H]1N[C@]1(S)C(=O)F → CC(N)C(=S)C(=O)F

Reactant (Å):
C -0.192 0.463 1.838
C -0.423 -0.316 0.583
N -1.075 0.373 -0.527
C 0.320 -0.004 -0.688
S 1.529 1.309 -0.855
C 0.565 -1.205 -1.532
O -0.255 -1.966 -1.926
F 1.864 -1.391 -1.788
H 0.587 -0.003 2.439
H 0.112 1.481 1.607
H -1.109 0.497 2.424
H -0.670 -1.364 0.706
H -1.646 -0.275 -1.064
H 0.599 2.269 -0.861

Transition state (Å), 32.6 kcal/mol above it:
C -0.055 0.516 1.845
C -0.322 -0.237 0.581
N -0.921 0.476 -0.569
C 0.475 -0.049 -0.676
S 1.402 1.456 -0.913
C 0.623 -1.247 -1.541
O -0.263 -1.885 -2.009
F 1.896 -1.579 -1.721
H 0.558 -0.097 2.503
H 0.474 1.440 1.634
H -0.992 0.736 2.354
H -0.747 -1.228 0.693
H -1.636 -0.022 -1.091
H -0.287 1.588 -0.733

Product (Å), at -8.7 kcal/mol:
C -0.097 0.722 1.679
C -0.308 -0.112 0.435
N -1.454 0.400 -0.315
C 0.915 -0.170 -0.467
S 2.180 0.836 -0.424
C 0.821 -1.253 -1.512
O -0.105 -1.983 -1.659
F 1.895 -1.351 -2.290
H 0.744 0.355 2.264
H 0.105 1.760 1.418
H -1.002 0.683 2.281
H -0.550 -1.139 0.715
H -1.684 -0.204 -1.092
H -1.255 1.324 -0.677

Changing bonds at start, saddle and product (Å; atoms numbered as listed): N3–C4 1.45, 1.50, 2.44; S5–H14 1.34, 1.70, 3.48; N3–H14 2.55, 1.29, 1.01